Easiest reactions found, calculated (gas phase, no zero-point energy; reactants and products apart; closed-shell steps only; machine-learned potential)

{"reactant": "C=C1CC(O)O1.CSN(N)CF", "reactions_kcal_mol": [{"product": "C=C(O)CC=O.CSN(N)CF", "barrier": 22.6, "reaction_energy": -12.0, "error": 0.8}]}

---

{"reactant": "O=CC1=CC1O", "reactions_kcal_mol": [{"product": "O=CC=C=CO", "barrier": 19.6, "reaction_energy": -19.4, "error": 0.3}, {"product": "C=C(C=O)C=O", "barrier": 36.6, "reaction_energy": -41.3, "error": 0.2}, {"product": "OC1C=C=CO1", "barrier": 41.0, "reaction_energy": 20.9, "error": 0.3, "type": "[1,3] shift of a group"}]}

---

{"reactant": "Cn1cccc1C#N", "reactions_kcal_mol": [{"product": "CC1C=CC(C#N)=N1", "barrier": 63.0, "reaction_energy": 13.0, "error": 0.6, "type": "[1,5] shift of a group"}, {"product": "CC1(C#N)C=CC=N1", "barrier": 66.4, "reaction_energy": 15.3, "error": 0.6, "type": "[1,5] shift of a group"}, {"product": "[C]1NCn2cccc21", "barrier": 88.5, "reaction_energy": 40.6, "error": 0.6}, {"product": "C/N=C/C=C=CC#N", "barrier": 113.7, "reaction_energy": 47.2, "error": 0.6}]}

---

{"reactant": "CCC([SiH3])(C=S)SNC", "reactions_kcal_mol": [{"product": "CC/C([SiH3])=C/S.CN=S", "barrier": 34.4, "reaction_energy": 35.0, "error": 0.7}, {"product": "C=CC([SiH3])(CS)SNC", "barrier": 57.1, "reaction_energy": 3.9, "error": 0.6}]}

---

{"reactant": "C=C(C(C)Cl)C1CC1", "reactions_kcal_mol": [{"product": "CC(Cl)C1=CCCC1", "barrier": 55.1, "reaction_energy": -24.7, "error": 2.1, "type": "[1,3] shift of a group"}, {"product": "C=CCC(=C)C(C)Cl", "barrier": 62.7, "reaction_energy": -5.8, "error": 2.1}, {"product": "C=C(C)C(=C)C(C)Cl", "barrier": 71.6, "reaction_energy": -8.3, "error": 2.1}]}

---

{"reactant": "FC1(Cl)NOO1", "reactions_kcal_mol": [{"product": "N=O.O=C(F)Cl", "barrier": 12.0, "reaction_energy": -50.3, "error": 2.1, "type": "retro-[2+2] cycloaddition"}, {"product": "Cl.FC1=NOO1", "barrier": 39.4, "reaction_energy": 7.2, "error": 0.4, "type": "loss of hydrogen chloride"}]}

---

{"reactant": "C/C(N)=C(/Cl)OC(=O)O", "reactions_kcal_mol": [{"product": "CC(N)C(=O)Cl.O=C=O", "barrier": 34.6, "reaction_energy": -20.8, "error": 0.6, "type": "loss of carbon dioxide"}, {"product": "CC(N)=C=O.Cl.O=C=O", "barrier": 45.1, "reaction_energy": 13.4, "error": 0.7}, {"product": "CC(N)(C(=O)O)C(=O)Cl", "barrier": 59.8, "reaction_energy": -10.9, "error": 0.7, "type": "[1,3] shift of a group"}, {"product": "C=C(N)C(Cl)OC(=O)O", "barrier": 72.4, "reaction_energy": -0.6, "error": 0.6}]}

---

{"reactant": "C1=C(C2=NSS2)O1.C=C/C=C1\\CS1", "reactions_kcal_mol": [{"product": "C1=C[C@@]2(CS2)[C@H]2O[C@@]2(C2=NSS2)C1", "barrier": 5.1, "reaction_energy": -109.0, "error": 0.9, "type": "[4+2] cycloaddition"}]}

---

{"reactant": "CP1SC1C#N.C[C@@H]1C[C@H](O)O1", "reactions_kcal_mol": [{"product": "C[C@@H]1C[C@H](O)S[C@H](C#N)P(C)O1", "barrier": 38.7, "reaction_energy": -31.6, "error": 0.9}]}

---

{"reactant": "C=CC(=O)PF.N#CC1CC1", "reactions_kcal_mol": [{"product": "C=C/C(OC(=N)C1CC1)=P\\F", "barrier": 28.8, "reaction_energy": -5.2, "error": 0.8, "type": "addition"}, {"product": "N#CC1(C/C=C(\\O)PF)CC1", "barrier": 43.1, "reaction_energy": -19.8, "error": 0.8, "type": "addition"}, {"product": "CC(N=C=C1CC1)C(=O)PF", "barrier": 46.4, "reaction_energy": 13.6, "error": 0.8, "type": "addition"}, {"product": "N#C[C@@H]1C[C@H]1C/C=C(\\O)PF", "barrier": 46.5, "reaction_energy": -19.5, "error": 0.8, "type": "addition"}]}

---

{"reactant": "C[SiH2]/C=N/P.FC(=S)/N=C/Cl", "reactions_kcal_mol": [{"product": "C[SiH](/C=N/P)S/C(F)=N\\CCl", "barrier": 16.1, "reaction_energy": -42.6, "error": 0.8, "type": "addition"}, {"product": "C[Si@@H](/C=N/P)[C@@H](Cl)/N=C(/F)S", "barrier": 22.1, "reaction_energy": -26.9, "error": 0.8, "type": "addition"}, {"product": "C[SiH2][C@@H](N=P)[C@@H](Cl)NC(F)=S", "barrier": 25.8, "reaction_energy": -35.6, "error": 0.8, "type": "addition"}]}

---

{"reactant": "C=N/C=C(\\C(=C)C)C(C)O", "reactions_kcal_mol": [{"product": "CC1=C(C(C)O)C=NCC1", "barrier": 26.7, "reaction_energy": -22.9, "error": 0.7, "type": "ring closure (ring of 6)"}]}